Loss of hydrogen chloride: 10 computed examples (gas phase, electronic energies; products apart; closed-shell steps only; ±0.6 kcal/mol)

(reaction energy, barrier; kcal/mol)
- C=CCSC(C)(N)Cl → C=CCSC(C)=N.Cl: 9.0, 18.3
- CC(C)(C)C(O)(O)CCl → CC(C)(C)CC(=O)O.Cl: -7.9, 58.9
- CCN(C)OCCl → CN1CCCO1.Cl: 3.9, 65.3
- CC(O)(O)CCl → CC1(O)CO1.Cl: 33.4, 69.5
- ClC1C=CCN1 → Cl.c1cc[nH]c1: -5.7, 17.5
- BCNC(Cl)=C=C=O → BCN=C=C=C=O.Cl: 14.8, 36.5
- C=C(C)[C@H](C)[C@H](N)[C@H](C)Cl → C=C[C@@H](N)[C@@H](C)C(=C)C.Cl: 22.6, 56.5
- OC(O)(CCl)C(F)F → Cl.OC1(C(F)F)CO1: 33.0, 75.7
- OC(O)(Cl)Cc1cccs1 → Cl.O=C(O)Cc1cccs1: -2.5, 20.9
- C=C1CCNC1(Cl)Br → C=C1CCN=C1Br.Cl: 7.5, 19.9